[R]CC(=O)C(C)=O ([1,3] hydrogen shift): calculated barriers for 13 substituents R (gas phase, electronic energies; closed-shell steps only; lowest routes found)

R = cyano: CC(=O)C(=O)CC#N → CC(=O)/C(O)=C/C#N

R,barrier / eV,reaction energy / eV
cyano,2.97 ± 0.02,-0.06 ± 0.02
silyl,2.79 ± 0.02,0.10 ± 0.02
mercapto,3.12 ± 0.02,-0.01 ± 0.02
4-chlorophenyl,3.17 ± 0.04,-0.11 ± 0.04
2-hydroxyethyl,3.29 ± 0.02,0.13 ± 0.02
dihydroxyboryl,2.95 ± 0.03,-0.01 ± 0.03
methoxycarbonyl,2.71 ± 0.02,-0.14 ± 0.02
acetyl,2.83 ± 0.02,-0.18 ± 0.02
oxiranyl,3.09 ± 0.02,0.00 ± 0.02
formyl,2.74 ± 0.01,-0.21 ± 0.01
difluoromethyl,3.11 ± 0.03,0.10 ± 0.03
acetamido,1.44 ± 0.03,-0.19 ± 0.03
dimethylphosphino,2.92 ± 0.03,0.10 ± 0.03